Loss of water, calculated (gas phase, electronic energies; products apart; closed-shell steps only)

(barrier, reaction energy; kJ/mol)
CC(N)(O)CPON>>CC(=N)CPON.O  225 ± 2  +50 ± 2
CC(=S)C(O)C(O)O>>CC(=S)C(O)C=O.O  200 ± 2  +54 ± 2
C[C@@H](O)[C@@H](C)CN=C=N>>C/C=C(\C)CN=C=N.O  311 ± 3  +57 ± 3
CCC1=CC(C(=N)O)=C=CC1>>CCC1=CC(C#N)=C=CC1.O  282 ± 3  +46 ± 3
C/N=C1\C[C@@H](Br)[C@]1(C)O>>C=NC1=C(C)C(Br)C1.O  389 ± 3  +61 ± 3
CC(O)(O)C(=N)SN>>C=C(O)C(=N)SN.O  306 ± 2  +65 ± 2
C=C(CCN)C(C)(N)O>>C=C(CCN)C(C)=N.O  206 ± 3  +34 ± 3
C[SiH2]N(N)CCO>>C=CN(N)[SiH2]C.O  311 ± 2  +33 ± 2
CC(O)(O)CCCO>>CC(=O)CCCO.O  199 ± 1  +33 ± 1
N/C(O)=C/NO>>N=CC(N)=O.O  49 ± 2  -194 ± 2